Calculated reactions (electronic energies, gas phase; ±0.02 eV)

Reactions of N=C1ONN1O

| product | barrier (eV) |
|---|---|
| N=C=O.N=NO | 0.89 |
| NC1(N=O)NO1 | 1.39 |
| N=C1N=NO1.O | 1.88 |
| N=C(N=O)ON | 2.17 |

Reactions of [SiH3][C@H](Cl)[C@]12CC1=CN2

| product | barrier (eV) |
|---|---|
| N=CC1=C(C([SiH3])Cl)C1 | 0.81 |

Reactions of C#CC(=S)C(C)(S)S

| product | barrier (eV) |
|---|---|
| C#C[C@]1(S)S[C@@]1(C)S | 1.79 |
| C=C=C=S.CC(=S)S | 1.92 |
| C#CC(=S)C(C)=S.S | 2.00 |
| C=C(S)S.C=C=C=S | 2.55 |
| CC1(S)SC=C=C1S | 2.57 |
| C#C[C@]1(S)S[C@]1(C)S | 3.51 |